Easiest reactions found, calculated (electronic energies, gas phase; products apart; from a machine-learned potential)

{"reactant": "CC(=O)NCc1ccccc1", "reactions_kcal_mol": [{"product": "C/C(O)=N\\Cc1ccccc1", "barrier": 47.0, "reaction_energy": 13.8, "error": 0.8, "type": "[1,3] hydrogen shift"}, {"product": "C=C1C=CC=CC1OC(C)=N", "barrier": 70.5, "reaction_energy": 46.6, "error": 0.8, "type": "[3,3] sigmatropic shift"}, {"product": "CC1=NCC2(C=CC=CC2)O1", "barrier": 81.6, "reaction_energy": 33.2, "error": 0.8}, {"product": "C[C@]12NCC3=C[C@H](C=C[C@H]31)O2", "barrier": 82.9, "reaction_energy": 70.3, "error": 0.8}, {"product": "CC=O.N=Cc1ccccc1", "barrier": 85.2, "reaction_energy": 34.4, "error": 0.8, "type": "loss of acetaldehyde"}, {"product": "C.O=C=NCc1ccccc1", "barrier": 86.3, "reaction_energy": 16.6, "error": 0.8, "type": "loss of methane"}, {"product": "CC1=NC[C@H]2C=CC=C[C@@H]2O1", "barrier": 91.5, "reaction_energy": 37.0, "error": 0.8}, {"product": "C=NC(C)=O.c1ccccc1", "barrier": 93.3, "reaction_energy": 34.0, "error": 2.2}]}
{"reactant": "CNC(=O)CCCO", "reactions_kcal_mol": [{"product": "CNC1(O)CCCO1", "barrier": 40.2, "reaction_energy": 12.5, "error": 0.6}, {"product": "CN.O=C1CCCO1", "barrier": 46.6, "reaction_energy": 13.0, "error": 0.6, "type": "loss of methylamine"}, {"product": "CN/C(O)=C/CCO", "barrier": 71.9, "reaction_energy": 22.7, "error": 0.6, "type": "[1,3] hydrogen shift"}, {"product": "CCCO.CN=C=O", "barrier": 87.5, "reaction_energy": 20.7, "error": 0.6}, {"product": "CCCOC(=O)NC", "barrier": 94.0, "reaction_energy": -5.7, "error": 0.6}, {"product": "C=O.CCC(=O)NC", "barrier": 95.5, "reaction_energy": 20.9, "error": 0.6, "type": "loss of formaldehyde"}]}
{"reactant": "[N-]=[N+]=NCC(=O)NCC=O", "reactions_kcal_mol": [{"product": "N#N.N=CC(=O)NCC=O", "barrier": 41.0, "reaction_energy": -52.3, "error": 2.1, "type": "loss of nitrogen"}, {"product": "N=N/N=C/C(=O)NCC=O", "barrier": 61.7, "reaction_energy": 12.2, "error": 0.7, "type": "[1,4] hydrogen shift"}, {"product": "C=C(NCC=O)ON=[N+]=[N-]", "barrier": 73.0, "reaction_energy": 68.9, "error": 0.7, "type": "[3,3] sigmatropic shift"}, {"product": "C=NN=N.O=C=NCC=O", "barrier": 81.2, "reaction_energy": 33.7, "error": 0.7}, {"product": "C=C=O.[N-]=[N+]=NCC(=N)O", "barrier": 88.8, "reaction_energy": 29.0, "error": 0.7, "type": "loss of ketene"}, {"product": "CN=[N+]=[N-].O=C=NCC=O", "barrier": 92.1, "reaction_energy": 19.6, "error": 0.8}]}
{"reactant": "O=NOCC(=O)NCCl", "reactions_kcal_mol": [{"product": "N=O.O=CC(=O)NCCl", "barrier": 39.3, "reaction_energy": 17.3, "error": 0.6}, {"product": "C=NC(=O)CON=O.Cl", "barrier": 41.3, "reaction_energy": 29.3, "error": 0.7, "type": "loss of hydrogen chloride"}, {"product": "C=[NH+]C([O-])(Cl)CON=O", "barrier": 42.0, "reaction_energy": 36.2, "error": 0.7, "type": "[1,3] shift of a group"}, {"product": "O=NN(CCl)C(=O)CO", "barrier": 43.3, "reaction_energy": -2.3, "error": 0.7}, {"product": "O=NO/C=C(/O)NCCl", "barrier": 68.1, "reaction_energy": 24.1, "error": 0.6, "type": "[1,3] hydrogen shift"}, {"product": "CON=O.O=C=NCCl", "barrier": 92.4, "reaction_energy": 21.3, "error": 0.6}]}